Loss of methanol, calculated reaction energy (electronic energies, gas phase; products apart; closed-shell steps only; ±0.6 kcal/mol)

(reaction energy; kcal/mol)
CO[C@@]1(O)[C@H](C)N1N>>CC1C(=O)N1N.CO  18.3
C=C(C(N)OC)P(C)O>>C=C(C=N)P(C)O.CO  13.3
CO[C@@](C)(CO)[C@H](O)F>>C=C(CO)C(O)F.CO  19.3
NCC(F)[BH2-][NH+](CO)CPS>>CO.NCC(F)BNCPS  -8.1
CO[C@@](C)(CO)[C@H](O)F>>C/C(CO)=C(/O)F.CO  18.4
C/N=C(\CS)COC>>C=NC(=C)CS.CO  15.4